Lowest calculated barriers found (gas phase, electronic energies; reactants and products apart)

reaction, reaction energy, barrier (kJ/mol)
C/C(C#N)=N/O.C[C@H]1N[C@@H]1C=S -> C/C(C#N)=N/O[C@H](S)[C@H]1N[C@@H]1C | -64 ± 4 | 138 ± 4
CCC1=CSS1 -> CCC(=S)C=S | 25 ± 2 | 124 ± 9
CS/C(C=O)=C(/O)CC(N)Cl -> CS/C(=C/O)C(=O)CC(N)Cl | -15 ± 3 | 18 ± 3
CS/C(C=O)=C(/O)CC(N)Cl -> CS/C(C=O)=C(/O)CC=N.Cl | 63 ± 3 | 124 ± 3
CS/C(C=O)=C(/O)CC(N)Cl -> C=C(O)C(C=O)SC.N=CCl | 145 ± 3 | 273 ± 3
CS/C(C=O)=C(/O)CC(N)Cl -> C.NC(Cl)/C=C(/O)C(=S)C=O | 143 ± 3 | 317 ± 9
O=C(Cl)[C@]1(F)C[C@@H]1O -> O=CC/C(F)=C(\O)Cl | 5 ± 2 | 70 ± 2
O=C(Cl)[C@]1(F)C[C@@H]1O -> Cl.O=C1O[C@H]2C[C@@]12F | 103 ± 2 | 197 ± 2
O=C(Cl)[C@]1(F)C[C@@H]1O -> O/C=C\C(F)=C(/O)Cl | 17 ± 2 | 272 ± 2
O=C(Cl)[C@]1(F)C[C@@H]1O -> O[C@@]1(Cl)O[C@H]2C[C@]21F | 112 ± 2 | 287 ± 2
O=C(Cl)[C@]1(F)C[C@@H]1O -> CC(F)(C=O)C(=O)Cl | -68 ± 2 | 322 ± 3
O=C(Cl)[C@]1(F)C[C@@H]1O -> F.O=C(Cl)C1=CC1O | 138 ± 2 | 342 ± 2